Isomers by computed energy, kcal/mol (electronic energies, gas phase; best shapes found; ±0.6 kcal/mol)

| isomer | energy |
|---|---|
| C=C/C=C(\C=S)N(O)CC | 0.0 |
| C/C=C\C(=C=S)N(O)CC | 7.1 |
| CCN(O)C1[C]SCC=C1 | 29.6 |

| isomer | energy |
|---|---|
| CNSc1cnsn1 | 0.0 |
| CNSC1=C=[NH+]S[N-]1 | 42.9 |
| CNSC1=C=NSN1 | 60.9 |

| isomer | energy |
|---|---|
| CC(C)(/C=N/N)C(=O)O | 0.0 |
| CC(C)(CN=N)C(=O)O | 4.2 |
| CC1(C)CN(N)OC1=O | 26.1 |
| CC(C)(CN=O)C(N)=O | 27.0 |

| isomer | energy |
|---|---|
| C/C=C\C(C)=C/C(C)O | 0.0 |
| CC/C=C1\C[C@@H]1[C@@H](C)O | 16.4 |
| CCC[C@@]12C[C@@H]1[C@@H](C)O2 | 16.9 |